Calculated barriers (gas phase, no zero-point energy; from a machine-learned potential)

# C#CC1(N=C)CC1
1. C#CC1=NCCC1; barrier 204 ± 9 kJ/mol
2. C#N.C=C=C1CC1; barrier 205 ± 2 kJ/mol
3. C#C[C-]1CC[N+]1=C; barrier 228 ± 9 kJ/mol
4. C#C/C(C=C)=N/C; barrier 236 ± 2 kJ/mol